Calculated reactions, lowest barriers found (gas phase, electronic energies; reactants and products apart; closed-shell steps only; machine-learned potential)

From C=C1NCOC(=S)C1F
- C=NC(=C)C(F)C(=O)S: barrier 141 ± 3 kJ/mol   ΔE 18 ± 3 kJ/mol
- C=NC(=C)C(F)C(O)=S: barrier 178 ± 3 kJ/mol   ΔE 33 ± 3 kJ/mol
- C=C(NC=O)C(F)C=S: barrier 268 ± 3 kJ/mol   ΔE -11 ± 3 kJ/mol
- C=C(NCO)C(F)=C=S: barrier 327 ± 3 kJ/mol   ΔE 109 ± 3 kJ/mol
- C=C1[C@@H](F)[C@]2(S)OCN12: barrier 332 ± 3 kJ/mol   ΔE 169 ± 3 kJ/mol
- C=O.N=C1CC(=S)C1F: barrier 355 ± 3 kJ/mol   ΔE 170 ± 3 kJ/mol

From C=C(C)N/N=C(/C)C(=C)C
- C=C(C)/N=N/C(C)=C(C)C: barrier 129 ± 3 kJ/mol   ΔE -9 ± 3 kJ/mol
- C=C(C)C1(C)CC(C)=[NH+][N-]1: barrier 212 ± 3 kJ/mol   ΔE 33 ± 3 kJ/mol
- CC1=NN=C(C)C(C)CC1: barrier 212 ± 3 kJ/mol   ΔE -91 ± 3 kJ/mol
- C=C([CH2-])[NH2+]/N=C(/C)C(=C)C: barrier 339 ± 3 kJ/mol   ΔE 269 ± 3 kJ/mol
- C.C=C=C(C)/N=N/C(=C)C: barrier 347 ± 3 kJ/mol   ΔE 144 ± 3 kJ/mol

From CC=C=C1CN1
- C/C=C1\CC1=N: barrier 160 ± 9 kJ/mol   ΔE -53 ± 2 kJ/mol
- C=[NH+][C-]=C=CC: barrier 171 ± 9 kJ/mol   ΔE 87 ± 2 kJ/mol
- C=CC#CCN: barrier 234 ± 2 kJ/mol   ΔE -91 ± 2 kJ/mol

From CNC(N)(CN)N(C)CN
- CN.CN(CN)C(=N)CN: barrier 214 ± 3 kJ/mol   ΔE 24 ± 3 kJ/mol
- CNC(=N)CN.CNCN: barrier 219 ± 3 kJ/mol   ΔE 17 ± 3 kJ/mol
- C/N=C(\CN)N(C)CN.N: barrier 243 ± 3 kJ/mol   ΔE 23 ± 3 kJ/mol

From C[C@@]1(S)CO[C@](C)(N)CN1
- C[C@@]1([S-])CO[C@](C)(N)C[NH2+]1: barrier 122 ± 3 kJ/mol   ΔE 70 ± 3 kJ/mol
- C=C(N)CNC(C)(S)CO: barrier 249 ± 3 kJ/mol   ΔE 63 ± 3 kJ/mol
- CC(=N)CNC(C)(S)CO: barrier 252 ± 3 kJ/mol   ΔE 51 ± 3 kJ/mol
- C[C@@]1(S)CO[C@](C)([NH3+])[CH-]N1: barrier 325 ± 3 kJ/mol   ΔE 323 ± 3 kJ/mol

From C=C1[C@@H](Cl)[C@@H]2CSN12
- C=C1N=S2CC2C1Cl: barrier 155 ± 9 kJ/mol   ΔE -12 ± 2 kJ/mol

From F[C@@H]1[C@@H]2CC[C@H]1N2
- FCC1CCC=N1: barrier 235 ± 2 kJ/mol   ΔE -70 ± 2 kJ/mol
- F[C@@H]1CC[C@H]2N[C@@H]12: barrier 288 ± 2 kJ/mol   ΔE -27 ± 2 kJ/mol
- N[C@@H]1CC=C[C@H]1F: barrier 325 ± 2 kJ/mol   ΔE -62 ± 2 kJ/mol
- CC[C@@H]1N=C[C@@H]1F: barrier 417 ± 2 kJ/mol   ΔE 34 ± 2 kJ/mol

From C=NCCCCC(Cl)N=C
- C/N=C\Cl.C=CCCN=C: barrier 235 ± 3 kJ/mol   ΔE 96 ± 3 kJ/mol
- C=NC(Cl)C/C=C/CNC: barrier 275 ± 3 kJ/mol   ΔE 22 ± 3 kJ/mol
- C#N.C=NC(Cl)CCCC: barrier 335 ± 9 kJ/mol   ΔE 15 ± 3 kJ/mol

From C=C1CC(F)O1.CC1CP1C=S
- C[C@@H]1CP1CSCC1=C[C@H](F)O1: barrier 112 ± 4 kJ/mol   ΔE -50 ± 4 kJ/mol

From C=NC(O)CSC(C)=C=S
- C=NC(=[OH+])CS/C(C)=C/[S-]: barrier 140 ± 9 kJ/mol   ΔE 81 ± 9 kJ/mol
- CC1SCC(O)=NCC1=S: barrier 182 ± 3 kJ/mol   ΔE -136 ± 3 kJ/mol
- C=N[C@@H]1CS[C@@H](C)C(=S)O1: barrier 223 ± 3 kJ/mol   ΔE -78 ± 3 kJ/mol
- C=N.CC(=C=S)SCC=O: barrier 351 ± 3 kJ/mol   ΔE 66 ± 3 kJ/mol

From CB[Si@@H](N)[C@@H](O)[C@H](C)F
- C[BH-]1[OH+]C(C(C)F)[SiH]1N: barrier 27 ± 3 kJ/mol   ΔE 1 ± 3 kJ/mol
- CB[SiH](N)/C(O)=C/C.F: barrier 256 ± 3 kJ/mol   ΔE 40 ± 3 kJ/mol

From CBC(C)Cl
- CCB(C)Cl: barrier 112 ± 1 kJ/mol   ΔE -152 ± 1 kJ/mol
- CC(C)BCl: barrier 116 ± 1 kJ/mol   ΔE -95 ± 1 kJ/mol
- BC.C=CCl: barrier 158 ± 1 kJ/mol   ΔE 160 ± 1 kJ/mol
- C=CBC.Cl: barrier 238 ± 2 kJ/mol   ΔE 75 ± 1 kJ/mol